Substituent effects on [R]NC(=S)NC=O ([1,3] hydrogen shift), calculated (gas phase, no zero-point energy; lowest routes found; ±3 kJ/mol)

R = 2-furyl: O=CNC(=S)Nc1ccco1 → O=CN/C(S)=N\c1ccco1

| R | barrier relative to R = H (kJ/mol) | reaction energy (kJ/mol) |
|---|---|---|
| ethyl | 0 | 96 |
| H | 0 | 75 |
| difluoromethyl | -19 | 69 |
| tert-butyl | 14 | 113 |
| 2-furyl | -51 | 34 |
| fluoromethyl | 0 | 89 |
(R = H: 204 kJ/mol)